Lowest calculated barriers found (electronic energies, gas phase; products apart; from a machine-learned potential)

**FC1=C(Cl)NNC1Br**
1. Br.Fc1cn[nH]c1Cl; barrier 27 ± 2 kJ/mol, ΔE = -56 ± 2 kJ/mol  (loss of hydrogen bromide)
2. N=C(Cl)[C@@]1(F)N[C@H]1Br; barrier 200 ± 9 kJ/mol, ΔE = -36 ± 2 kJ/mol  ([1,3] shift of a group)
3. F/C=C(\Cl)N/N=C\Br; barrier 383 ± 2 kJ/mol, ΔE = 29 ± 2 kJ/mol